Calculated reactions (electronic energies, gas phase; relative to separate molecules; ±0.8 kcal/mol)

C(=[CH2:3])[OH:4].O=S(=O)(Cl)CC[C:1]#[N:2] → O=S(=O)(Cl)CC[C:1](=[NH:2])[CH2:3]C=[O:4] (addition): broken O4-H5; formed C1-C3, N2-H5; reaction energy -17 kcal/mol   activation energy 24 kcal/mol

C(=[CH2:3])[OH:4].N#CCC[S:1](=O)(Cl)=[O:2] → N#CCC[S:1](=O)(Cl)([OH:2])[CH2:3]C=[O:4] (addition): broken O4-H5; formed S1-C3, O2-H5; reaction energy 32 kcal/mol   activation energy 41 kcal/mol

N#CC[CH2:1]S(=O)(Cl)=[O:2].O[CH:4]=[CH2:3] → N#CC[CH:1]=S(=O)(Cl)[O:2][CH:4](O)[CH3:3] (addition): broken C1-H5; formed O2-C4, H5-C3; reaction energy 22 kcal/mol   activation energy 47 kcal/mol

C=C[OH:3].N#CCC[S:1](=O)(Cl)=[O:2] → C=C[O:3][S:1](=O)(Cl)(CCC#N)[OH:2] (addition): broken O3-H4; formed S1-O3, O2-H4; reaction energy 40 kcal/mol   activation energy 52 kcal/mol

C=C[OH:3].O=S(=O)(Cl)CC[C:1]#[N:2] → C=C[O:3][C:1](CCS(=O)(=O)Cl)=[NH:2] (addition): broken O3-H4; formed C1-O3, N2-H4; reaction energy -9 kcal/mol   activation energy 53 kcal/mol